Easiest reactions found, calculated (electronic energies, gas phase; products apart)

{
  "reactant": "N#CNC(N)=O",
  "reactions_kcal_mol": [
    {
      "product": "N#C/N=C(\\N)O",
      "barrier": 40.6,
      "reaction_energy": 5.0,
      "error": 0.4,
      "type": "[1,3] hydrogen shift"
    },
    {
      "product": "N#C/N=C(/[NH3+])[O-]",
      "barrier": 48.4,
      "reaction_energy": 27.1,
      "error": 0.4,
      "type": "[1,3] hydrogen shift"
    },
    {
      "product": "N=C=N.N=C=O",
      "barrier": 53.1,
      "reaction_energy": 22.4,
      "error": 0.4,
      "type": "loss of isocyanic acid"
    },
    {
      "product": "N#CNC(=N)O",
      "barrier": 53.7,
      "reaction_energy": 16.1,
      "error": 0.4,
      "type": "[1,3] hydrogen shift"
    },
    {
      "product": "N#CN.N=C=O",
      "barrier": 58.1,
      "reaction_energy": 19.0,
      "error": 0.4,
      "type": "loss of isocyanic acid"
    }
  ]
}
{
  "reactant": "NC(=O)NC1CCC1",
  "reactions_kcal_mol": [
    {
      "product": "N/C(O)=N\\C1CCC1",
      "barrier": 46.2,
      "reaction_energy": 14.9,
      "error": 0.6,
      "type": "[1,3] hydrogen shift"
    },
    {
      "product": "N=C(O)NC1CCC1",
      "barrier": 46.9,
      "reaction_energy": 16.1,
      "error": 0.6,
      "type": "[1,3] hydrogen shift"
    },
    {
      "product": "N=C([O-])[NH2+]C1CCC1",
      "barrier": 49.5,
      "reaction_energy": 30.3,
      "error": 0.6,
      "type": "[1,3] hydrogen shift"
    },
    {
      "product": "N.O=C=NC1CCC1",
      "barrier": 50.2,
      "reaction_energy": 20.7,
      "error": 0.6,
      "type": "loss of ammonia"
    },
    {
      "product": "C1=CCC1.N=C(N)O",
      "barrier": 66.5,
      "reaction_energy": 39.5,
      "error": 0.6
    },
    {
      "product": "CCC/C=N/C(N)=O",
      "barrier": 82.4,
      "reaction_energy": -5.0,
      "error": 0.6
    }
  ]
}
{
  "reactant": "NC(=O)Nc1ccc(N)cc1",
  "reactions_kcal_mol": [
    {
      "product": "N/C(O)=N\\c1ccc(N)cc1",
      "barrier": 43.2,
      "reaction_energy": 12.1,
      "error": 0.8,
      "type": "[1,3] hydrogen shift"
    },
    {
      "product": "N=C(O)Nc1ccc(N)cc1",
      "barrier": 47.6,
      "reaction_energy": 17.1,
      "error": 0.8,
      "type": "[1,3] hydrogen shift"
    },
    {
      "product": "N.Nc1ccc(N=C=O)cc1",
      "barrier": 47.8,
      "reaction_energy": 21.4,
      "error": 0.8,
      "type": "loss of ammonia"
    },
    {
      "product": "N=C=O.Nc1ccc(N)cc1",
      "barrier": 51.1,
      "reaction_energy": 21.8,
      "error": 0.8,
      "type": "loss of isocyanic acid"
    },
    {
      "product": "NC(=O)/N=C1\\C=CC(N)=CC1",
      "barrier": 80.3,
      "reaction_energy": 28.9,
      "error": 0.8,
      "type": "hydrogen shift"
    },
    {
      "product": "N=C1C=CC(NC(N)=O)=CC1",
      "barrier": 82.2,
      "reaction_energy": 27.4,
      "error": 0.8,
      "type": "hydrogen shift"
    }
  ]
}
{
  "reactant": "CCN=C=C1C=CC1",
  "reactions_kcal_mol": [
    {
      "product": "C=C.N#CC1C=CC1",
      "barrier": 38.2,
      "reaction_energy": -4.3,
      "error": 0.6,
      "type": "loss of ethylene"
    },
    {
      "product": "CCC1(C#N)C=CC1",
      "barrier": 47.4,
      "reaction_energy": -33.0,
      "error": 2.1,
      "type": "[1,3] shift of a group"
    }
  ]
}